Computed reactions and their energies (electronic energies, gas phase; relative to the pair in contact; products in contact; closed-shell steps only; ±0.6 kcal/mol)

product, reaction energy (kcal/mol)

C=NCc1cccs1.[Br-]
C1=C[C@H]2CN=C[C@H]2S1.[Br-]	-4
C=NC/C(Br)=C\C=C/[S-]	40
Cc1cccs1.[Br-].[C-]#[NH+]	2

C/N=C\Cl.[C-]#N
C#N.[C-]#[N+]C.[Cl-]	-18  (loss of chloride)
C#N.CC#N.[Cl-]	-51  (loss of chloride)
CN(C#N)[CH-]Cl	20  (addition)

C/N=C\[N+](=O)[O-].O=P([O-])(O)O
C=[N+]=CN([O-])[O-].O=P(O)(O)O	-1  (hydrogen transfer between molecules)
C=[NH+]C=[N+]([O-])[O-].O=P([O-])(O)O	-4  (hydrogen shift, carried by another molecule)

C/N=C/CCl.[CH2-]C#N
C/N=C/CCC#N.[Cl-]	-54  (substitution at carbon)
CC#N.C[N-]/C=C/Cl	-2  (hydrogen transfer between molecules)
C=C=NC/C=N/C.[Cl-]	-18  (substitution at carbon)
C=CN=C.CC#N.[Cl-]	-30  (loss of chloride)
C/N=[C-]/CCl.CC#N	11  (hydrogen transfer between molecules)

C/N=C\C=O.[BH4-]
[BH3-][NH+](C)/C=C/[O-]	-26  (addition)
[BH3-][NH+](C)/C=C\[O-]	-34  (addition)

C=NCC#CC.[OH-]
C=NC/C(O)=[C-]/C	1  (addition)
C=NC/[C-]=C(/C)O	-3  (addition)
C=NCO.[C-]#CC	11  (substitution at carbon)
O.[CH]NCC#C[CH2-]	24

C/N=C/CO.[NH4+]
C/[NH+]=C/CO.N	-2  (hydrogen transfer between molecules)
CC#[N+]C.N.O	8  (loss of ammonia)

C/N=C/P(C)C.[F-]
F.[CH2-]/N=C/P(C)C	13  (hydrogen transfer between molecules)
C/N=C/[P-]C.CF	23  (substitution at carbon)

C/N=C/c1ccc(OC)cc1.O=N[O-]
C/N=C/C=C1\C=CC(OC)=C1.O=N[O-]	32

C/N=C\Oc1ccccc1.[Cl-]
C/N=C\Cl.[O-]c1ccccc1	18  (substitution at carbon)

C/N=C/C#N.[CH2-]C#N
C/N=[C-]/C#N.CC#N	-1  (hydrogen transfer between molecules)
C=N[CH-]C#N.CC#N	-14  (hydrogen transfer between molecules)
C[N-]C=C=NCC#N	16  (addition)

C/N=C/CCl.C=[NH2+]
C/[NH+]=C/CCl.C=N	-2  (hydrogen transfer between molecules)